Computed activation energies (gas phase, no zero-point energy; relative to separate molecules; closed-shell steps only; ±0.5 kcal/mol)

**CN(C=C=NO)C(=O)Cl**
→ CN(/C=C/N=O)C(=O)Cl: Ea = 55.4 kcal/mol  ([1,3] hydrogen shift)
→ CC1(Cl)N=C/C(=N/O)O1: Ea = 78.2 kcal/mol

* * *

**CC#CC1CO1.CC(=N)/N=C\O**
→ CC1=N[C@@H](O)C(C)=C([C@H]2CO2)N1: Ea = 30.9 kcal/mol  ([4+2] cycloaddition)
→ CC1=N[C@@H](O)C([C@H]2CO2)=C(C)N1: Ea = 31.8 kcal/mol  ([4+2] cycloaddition)

* * *

**NC(=S)NCCO**
→ N/C(S)=N\CCO: Ea = 40.1 kcal/mol  ([1,3] hydrogen shift)
→ N=C(S)NCCO: Ea = 40.2 kcal/mol  ([1,3] hydrogen shift)
→ NC1(S)NCCO1: Ea = 43.7 kcal/mol
→ [NH3+]/C([S-])=N/CCO: Ea = 46.3 kcal/mol  ([1,3] hydrogen shift)
→ N=C([S-])[NH2+]CCO: Ea = 47.4 kcal/mol  ([1,3] hydrogen shift)
→ [NH3+]C1([S-])NCCO1: Ea = 51.2 kcal/mol
→ C=CNC(N)=S.O: Ea = 72.3 kcal/mol  (loss of water)
→ N=C(N)SCCO: Ea = 72.6 kcal/mol  ([1,3] shift of a group)
→ C=O.CNC(N)=S: Ea = 97.7 kcal/mol  (loss of formaldehyde)

* * *

**CN/N=C/C(C)C=N**
→ C#N.C/C=C/NNC: Ea = 38.8 kcal/mol  (loss of hydrogen cyanide)
→ CC(C#N)C=N.CN: Ea = 56.6 kcal/mol  (loss of methylamine)
→ CN/N=C/C(C)=C\N: Ea = 68.6 kcal/mol  ([1,3] hydrogen shift)